Reactions found by calculation (gas phase, electronic energies; reactants and products apart; closed-shell steps only; from a machine-learned potential)

C[C:2](=[CH2:1])[Br:3] → C[C:2]#[CH:1].[BrH:3] (loss of hydrogen bromide): broken C1–H4, C2–Br3; formed Br3–H4; energy change 32 ± 1 kcal/mol, activation energy 67 ± 1 kcal/mol

C=[C:1]([CH3:2])[Br:3] → C=[C:1]=[CH2:2].[BrH:3] (loss of hydrogen bromide): broken C1–Br3, C2–H4; formed Br3–H4; energy change 33 ± 1 kcal/mol, activation energy 68 ± 1 kcal/mol

C=[C:1]([CH3:2])[Br:3] → C=[CH:1][CH2:2][Br:3] (rearrangement): broken C1–Br3, C2–H4; formed C1–H4, C2–Br3; energy change 2 ± 1 kcal/mol, activation energy 87 ± 1 kcal/mol

Br[C:2](=[CH2:1])[CH3:3] → Br[C:2]#[CH:1].[CH4:3] (loss of methane): broken C1–H4, C2–C3; formed C3–H4; energy change 44 ± 1 kcal/mol, activation energy 119 ± 1 kcal/mol

Br[C:1]1=[CH:2]CS1.F/[C:4](=C/[NH2:3])P1NO1 → F[C@:4](C=[NH:3])(P1NO1)[C@@:1]1(Br)SC[CH2:2]1 (addition): broken N3–H5; formed C1–C4, C2–H5; energy change -26 ± 1 kcal/mol, activation energy 39 ± 1 kcal/mol

Br[C:1]1=[CH:2]CS1.F/[C:4](=C/[NH2:3])P1NO1 → F[C@:4](C=[NH:3])(P1NO1)[C@:1]1(Br)SC[CH2:2]1 (addition): broken N3–H5; formed C1–C4, C2–H5; energy change -26 ± 1 kcal/mol, activation energy 39 ± 1 kcal/mol

N#C/[CH:2]=C\C=[CH:1]\S → N#C[C@@H:2]1C=C[C@@H:1]1S (ring closure (ring of 4)): formed C1–C2; energy change 17 ± 1 kcal/mol, activation energy 42 ± 1 kcal/mol

S/[CH:1]=C/C=C\C#[N:2] → S[CH:1]1C=CC=C=[N:2]1 (ring closure (ring of 6)): formed C1–N2; energy change 48 ± 1 kcal/mol, activation energy 57 ± 1 kcal/mol

S/[CH:1]=C/C=C\[C:2]#[N:3] → S[C:1]1=CC=C[C:2]1=[NH:3] (rearrangement): broken C1–H4; formed C1–C2, N3–H4; energy change 1 ± 1 kcal/mol, activation energy 78 ± 1 kcal/mol

CS(/C=C\C=[CH:1]\C=O)=[O:2] → C[S+]1C=C[CH-][CH:1](C=O)[O:2]1 (ring closure (ring of 6)): formed C1–O2; energy change 26 ± 1 kcal/mol, activation energy 35 ± 1 kcal/mol

CC(C)(C)/[CH:1]=C/C=[CH2:2].[PH3:3] → CC(C)(C)[CH:1](/C=C\[CH3:2])[PH2:3] (addition): broken P3–H4; formed C1–P3, C2–H4; energy change -20 ± 1 kcal/mol, activation energy 35 ± 2 kcal/mol

CC(C)(C)/[CH:1]=C/C=[CH2:2].[PH3:3] → CC(C)(C)[CH2:1]/C=C\[CH2:2][PH2:3] (addition): broken P3–H4; formed C1–H4, C2–P3; energy change -21 ± 1 kcal/mol, activation energy 36 ± 1 kcal/mol

C(/C=[CH:1]\c1ccco1)=[CH2:2].O[NH2:3] → O[NH:3][CH:1](/C=C\[CH3:2])c1ccco1 (addition): broken N3–H4; formed C1–N3, C2–H4; energy change -14 ± 1 kcal/mol, activation energy 42 ± 1 kcal/mol

C(/C=[CH:1]\c1ccco1)=[CH2:2].N[OH:3] → N[O:3][CH2:2]/C=C\[CH2:1]c1ccco1 (addition): broken O3–H4; formed C1–H4, C2–O3; energy change -8 ± 1 kcal/mol, activation energy 52 ± 1 kcal/mol